Calculated barriers for different R in [R]C=C=O with hydrogen sulfide (addition) (electronic energies, gas phase; relative to separate molecules; lowest routes found; from a machine-learned potential)

R = dimethylphosphino: CP(C)C=C=O.S → CP(C)/C=C(\O)S

| R | barrier (kcal/mol) | reaction energy (kcal/mol) |
|---|---|---|
| methoxy | 29.5 ± 0.5 | -26.0 ± 0.4 |
| phenyl | 35.5 ± 0.7 | -13.9 ± 0.7 |
| 4-methoxyphenyl | 35.6 ± 0.8 | -14.7 ± 0.8 |
| ethyl | 37.3 ± 0.4 | -14.2 ± 0.4 |
| cyclopropyl | 37.6 ± 0.5 | -14.9 ± 0.5 |
| dimethylphosphino | 41.0 ± 0.5 | -11.4 ± 0.5 |
| aminomethyl | 41.3 ± 0.4 | -18.6 ± 0.4 |